Calculated reaction energies (gas phase, electronic energies; relative to separate molecules; products apart, ions in contact; closed-shell steps only; ±0.6 kcal/mol)

**CB(N)C(C)(C)C(C)(C)[SiH3]**
* C[SiH2]C(C)(C)C(C)(C)BN, energy change -0.8 kcal/mol

**NC1(CCF)CC1**
* CCC(=N)CCF, energy change -15.0 kcal/mol
* C=CC1(N)CC1.F, energy change 12.1 kcal/mol  (loss of hydrogen fluoride)
* C/C=C(/N)CCF, energy change -11.7 kcal/mol
* CCF.N=C1CC1, energy change 30.4 kcal/mol

**C=C(C1=CCOB1)C(N)O**
* C=C(C=O)C1=CCOB1.N, energy change 7.0 kcal/mol  (loss of ammonia)
* C=C(C=N)C1=CCOB1.O, energy change 10.0 kcal/mol  (loss of water)
* C=C=C1BOCC1.NC=O, energy change 16.5 kcal/mol
* C=C1[C@@H](N)O[C@]12BOCC2, energy change 17.6 kcal/mol
* C[C@@]1(C2=CCOB2)O[C@H]1N, energy change 9.4 kcal/mol

**CCC(N)(CS)COC**
* C/C=C(/CS)COC.N, energy change 17.3 kcal/mol  (loss of ammonia)
* C=S.CCC(N)COC, energy change 29.1 kcal/mol
* CCC(=N)COC.CS, energy change 18.1 kcal/mol  (loss of methanethiol)
* CCC(=N)CS.COC, energy change 19.6 kcal/mol

**C=CO/C(N=C)=N/C**
* CN=C=NCCC=O, energy change -12.5 kcal/mol  ([3,3] sigmatropic shift)
* C=N/C(CC=O)=N\C, energy change -10.0 kcal/mol  ([1,3] shift of a group)

**Br/C=C1\CCN1.C[C@@H](S)[C@@H]1CS1**
* C[C@@H](S[C@]1(CBr)CCN1)[C@@H]1CS1, energy change -22.0 kcal/mol  (addition)

**C[N+](C)([O-])CCC(=O)O**
* C=CC(=O)O.CN(C)O, energy change 7.2 kcal/mol
* C=[N+](C)CCC(=O)O.[OH-], energy change 19.9 kcal/mol  (loss of hydroxide)
* C=C.CN(C)OC(=O)O, energy change 8.5 kcal/mol  (loss of ethylene)
* CON(C)CCC(=O)O, energy change -9.7 kcal/mol  ([1,2] shift of a group)
* CN(C)OCCC(=O)O, energy change -10.3 kcal/mol  ([1,2] shift of a group)

**N=C=C1CC(CN)C1=O**
* N#CC1=C(O)C(CN)C1, energy change -12.4 kcal/mol  ([1,5] hydrogen shift)
* N=C1NCC2CC1=C2O, energy change 28.3 kcal/mol
* N#C[C@@H]1C[C@@H](CN)C1=O, energy change -20.1 kcal/mol
* N=CC(=C=O)C/C=C/N, energy change -8.1 kcal/mol
* N=C=C(C=O)C/C=C/N, energy change -3.4 kcal/mol
* N=C=CCC(=C=O)CN, energy change 7.7 kcal/mol

**C=C1NC(=O)[C@@](C)([SiH3])N[C@@H]1C**
* C=C1N=C(O)[C@@](C)([SiH3])N[C@@H]1C, energy change 10.7 kcal/mol  ([1,3] hydrogen shift)
* CC1=C(C)NC(C)([SiH3])C(=O)N1, energy change -5.7 kcal/mol
* C=C1N[SiH2][C@](C)(C=O)N[C@@H]1C, energy change -3.4 kcal/mol
* CC1=NC(=O)[C@@](C)([SiH3])N[C@@H]1C, energy change 7.7 kcal/mol  ([1,3] hydrogen shift)
* C=C1[NH2+]C(=O)C(C)([SiH3])N[C-]1C, energy change 75.3 kcal/mol  (hydrogen shift)
* C=CNC(=O)C(C)([SiH3])/N=C\C, energy change 15.8 kcal/mol
* C=C(N=C=O)[C@@H](C)N[C@H](C)[SiH3], energy change 16.5 kcal/mol

**C=C(CO)OP.CS[Si]1(C)CS1**
* C=C(CO[Si](C)(SC)SC)OP, energy change -51.7 kcal/mol
* C.C=C(CO[Si]1(SC)CS1)OP, energy change -23.6 kcal/mol
* CS[Si@@]1(C)SCC[C@]1(CO)OP, energy change -39.9 kcal/mol